Computed reactions and their energies (gas phase, electronic energies; products apart; machine-learned potential, ±0.7 kcal/mol)

O=CCC(=O)[N+](=O)[O-]

| product | reaction energy (kcal/mol) | kind |
|---|---|---|
| O=CCC(=O)ON=O | -13.0 | [1,2] shift of a group |
| O=C=CC=O.O=NO | 9.2 |  |
| O=NOC1CC(=O)O1 | -10.3 |  |
| C=C=O.O=CON=O | 11.4 | loss of ketene |

C#CC(=O)CC(=O)N(C)C

| product | reaction energy (kcal/mol) | kind |
|---|---|---|
| C=C(OC=C=C=O)N(C)C | 26.7 | [3,3] sigmatropic shift |
| CN(C)C(=O)CC1=CC1=O | 7.8 |  |
| C#CC1(O)CC(=O)N(C)C1 | -11.6 |  |
| C=C1C(=O)C1C(=O)N(C)C | 15.0 |  |
| CN(C)c1cc(=O)cco1 | -24.5 |  |
| CN(C)C1=CC(=O)CC1=O | -33.7 |  |

COC(=O)C(=O)CC(=O)S(C)(=O)=O

| product | reaction energy (kcal/mol) | kind |
|---|---|---|
| COC(=O)C(=O)C=C=O.CS(=O)O | 16.8 |  |
| C=S1(=O)OC(O)(C(=O)OC)CC1=O | 41.7 |  |
| COC(=O)C(=O)CC1(O)CS1(=O)=O | 27.4 |  |
| C=S(=O)(O)C(=O)CC(=O)C(=O)OC | 46.4 | [1,3] hydrogen shift |